Easiest reactions found, calculated (gas phase, no zero-point energy; products apart; machine-learned potential, ±0.4 kcal/mol)

Reactions of CC(=C=N)C[BH2-]OC1=[NH+]C1S
1. CC(=C=N)C[BH2-]OC(=N)C=[SH+]; ΔE = 4.1 kcal/mol; Ea = 8.7 kcal/mol
2. CC(=C=N)CBO[C@H]1N[C@H]1S; ΔE = -44.2 kcal/mol; Ea = 15.7 kcal/mol

Reactions of CC1(O)NC1=O
1. CC(=O)C(N)=O; ΔE = -43.7 kcal/mol; Ea = 11.3 kcal/mol
2. CC(=O)C(=N)O; ΔE = -32.8 kcal/mol; Ea = 13.5 kcal/mol
3. CC(=N)O.[C-]#[O+]; ΔE = -28.3 kcal/mol; Ea = 26.9 kcal/mol